Calculated reactions, lowest barriers found (gas phase, no zero-point energy; relative to separate molecules; products apart, ions in contact; closed-shell steps only)

From C1=COCCC1.NN(F)F
  C1=COCCC1.F.N=NF   ΔE = -1.60 ± 0.03 eV; barrier 1.18 ± 0.03 eV  (loss of hydrogen fluoride)
From FCN1CCCO[SiH2]C1(Cl)Cl
  Cl.FCN1CCCO[SiH]=C1Cl   ΔE = 1.58 ± 0.03 eV; barrier 2.15 ± 0.03 eV  (loss of hydrogen chloride)
  FC[NH+]1CCCO[SiH-]C1(Cl)Cl   ΔE = 2.52 ± 0.03 eV; barrier 2.93 ± 0.03 eV  (hydrogen shift)
  FC/N=C(\Cl)[SiH2]OCCCCl   ΔE = 0.03 ± 0.03 eV; barrier 3.00 ± 0.03 eV
  ClC1=NCCCO[SiH2]1.FCCl   ΔE = 0.67 ± 0.03 eV; barrier 3.04 ± 0.03 eV
  C=CCN(CF)C(Cl)(Cl)[SiH2]O   ΔE = 0.35 ± 0.03 eV; barrier 3.14 ± 0.03 eV
  O=CCCN(CF)C([SiH3])(Cl)Cl   ΔE = 1.73 ± 0.03 eV; barrier 3.45 ± 0.03 eV
  C=NC(Cl)(Cl)[SiH2]OCCCF   ΔE = 0.57 ± 0.03 eV; barrier 3.80 ± 0.03 eV
From CNC1CC(O)=N1
  C=C(O)/N=C/NC   ΔE = -0.39 ± 0.02 eV; barrier 1.06 ± 0.02 eV  (ring opening)
  C=CNC.N#CO   ΔE = 0.80 ± 0.02 eV; barrier 1.93 ± 0.02 eV  (retro-[2+2] cycloaddition)
  CNC1CC(=O)N1   ΔE = -0.64 ± 0.02 eV; barrier 2.16 ± 0.02 eV  ([1,3] hydrogen shift)
  C=N.OC1CC=N1   ΔE = 1.45 ± 0.02 eV; barrier 2.67 ± 0.02 eV
  CNC(C)N=C=O   ΔE = -1.04 ± 0.02 eV; barrier 3.26 ± 0.02 eV
From CCCCOCC(O)SC
  CCCCOCC=O.CS   ΔE = 0.69 ± 0.03 eV; barrier 2.19 ± 0.03 eV  (loss of methanethiol)
  CCCCO/C=C\SC.O   ΔE = 0.46 ± 0.03 eV; barrier 3.08 ± 0.03 eV  (loss of water)
  CCCCO/C=C/SC.O   ΔE = 0.39 ± 0.03 eV; barrier 3.14 ± 0.03 eV  (loss of water)
  CCCCO/C=C/O.CS   ΔE = 1.03 ± 0.03 eV; barrier 3.17 ± 0.09 eV  (loss of methanethiol)
  C=C(O)SC.CCCCO   ΔE = 0.57 ± 0.03 eV; barrier 3.22 ± 0.03 eV
From C=C(S)C(C)(NNC)OCCl
  CN[N-]C(C)(OCCl)C(C)=[SH+]   ΔE = 1.63 ± 0.09 eV; barrier 2.54 ± 0.09 eV  ([1,4] hydrogen shift)
  CNNC(C)(OCCl)C(C)=S   ΔE = -0.22 ± 0.03 eV; barrier 2.66 ± 0.03 eV  ([1,3] hydrogen shift)
  CN1N[C@@](C)(OCCl)[C@]1(C)S   ΔE = -0.04 ± 0.03 eV; barrier 3.12 ± 0.03 eV
  C=CS.CN/N=C(/C)OCCl   ΔE = 0.45 ± 0.03 eV; barrier 3.27 ± 0.03 eV
  C[C@@]1(S)CNN[C@]1(C)OCCl   ΔE = -0.92 ± 0.03 eV; barrier 3.35 ± 0.03 eV
From C=C(OC)[C@@](Cl)(NN)[C@@H](C)O
  C=C(OC)/C(=[NH+]/N)C(C)O.[Cl-]   ΔE = 0.26 ± 0.03 eV; barrier 0.80 ± 0.03 eV  (dissociation)
  C#C[C@@](Cl)(NN)[C@@H](C)O.CO   ΔE = 1.66 ± 0.03 eV; barrier 3.71 ± 0.03 eV  (loss of methanol)
  C.C=C(OC)C(Cl)(C=O)NN   ΔE = 0.71 ± 0.03 eV; barrier 4.20 ± 0.03 eV  (loss of methane)